Partners for C=C/C=C\CN: lowest computed barriers found (gas phase, no zero-point energy; relative to separate molecules; ±3 kJ/mol)

| partner | products | barrier (kJ/mol) | reaction energy (kJ/mol) |
|---|---|---|---|
| formic acid | CC(/C=C\CN)OC=O | 143 | -57 |
| imidazole | NC[C@@H]1C=CC[C@@H]2N=CN[C@@H]21 | 136 | -100 |
| dimethylborane | CB(C)CC/C=C\CN | 15 | -123 |
| hydrogen cyanide | NCC1C=CCC=N1 | 136 | -110 |
| silane | NCC/C=C\C[SiH3] | 147 | -124 |